Calculated relative energies of isomers, kcal/mol (gas phase, electronic energies; best shapes found; ±0.6 kcal/mol)

isomer,energy
C=C1OBCB2OC21,0
C=C1OBCB1C=O,9
C=C1OBCC2OB12,11
C#CB(C=O)CBO,16
B1C[B-]2=C(C[O+]=C2)O1,26